Calculated reactions and barriers (gas phase, no zero-point energy; products apart; closed-shell steps only; ±2 kJ/mol)

reactant: N/C=N\OC1=NCC[C:1]1([OH:2])[Cl:3]
product: N/C=N\OC1=NCC[C:1]1=[O:2].[ClH:3]
bonds: broken C1-Cl3, O2-H4; formed Cl3-H4
barrier: 110 kJ/mol
reaction energy: 33 kJ/mol

reactant: N/C=N\OC1=NC[CH2:1][C:2]1(O)[Cl:3]
product: N/C=N\OC1=NC[CH:1]=[C:2]1O.[ClH:3]
bonds: broken C1-H4, C2-Cl3; formed Cl3-H4
barrier: 132 kJ/mol
reaction energy: 65 kJ/mol

reactant: N/C=N\OC1=NC[CH2:1][C:2]1(Cl)[OH:3]
product: N/C=N\OC1=NC[CH:1]=[C:2]1Cl.[OH2:3]
bonds: broken C1-H4, C2-O3; formed O3-H4
barrier: 325 kJ/mol
reaction energy: 58 kJ/mol

reactant: C[C:1]1=CC=C(Br)[CH:2]1Cl
product: C[CH:1]1C=CC(Br)=[C:2]1Cl
bonds: broken C2-H3; formed C1-H3
barrier: 137 kJ/mol
reaction energy: -2 kJ/mol

reactant: C[C:1]1=CC=C(Br)[CH:2]1[Cl:3]
product: C[C:1]1([Cl:3])C=CC(Br)=[CH:2]1
bonds: broken C2-Cl3; formed C1-Cl3
barrier: 142 kJ/mol
reaction energy: 3 kJ/mol

reactant: CC1=CC=[C:1](Br)[CH:2]1Cl
product: CC1=[C:2](Cl)[CH:1](Br)C=C1
bonds: broken C2-H3; formed C1-H3
barrier: 150 kJ/mol
reaction energy: -10 kJ/mol

reactant: CC1=CC=[C:1](Br)[CH:2]1[Cl:3]
product: CC1=[CH:2][C:1](Br)([Cl:3])C=C1
bonds: broken C2-Cl3; formed C1-Cl3
barrier: 156 kJ/mol
reaction energy: 8 kJ/mol

reactant: COC(CCN)([O-:1])[CH3:2]
product: COC(CCN)([OH:1])[CH2-:2]
bonds: broken C2-H3; formed O1-H3
barrier: 195 kJ/mol
reaction energy: 150 kJ/mol

reactant: COC(C)([CH2:1]CN)[O-:2]
product: COC(C)([CH-:1]CN)[OH:2]
bonds: broken C1-H3; formed O2-H3
barrier: 209 kJ/mol
reaction energy: 145 kJ/mol

reactant: CC1=C2C[CH:1]([NH:2][S:3]1)[O:4]2
product: CC(C(C[CH:1]=[NH:2])=[O:4])=[S:3]
bonds: broken C1-O4, N2-S3
barrier: 31 kJ/mol
reaction energy: -245 kJ/mol

reactant: CC1=C2O[CH:2]([CH2:1]2)[NH:3][S:4]1
product: CC(C(O[CH:2]=[NH:3])=[CH2:1])=[S:4]
bonds: broken C1-C2, N3-S4
barrier: 70 kJ/mol
reaction energy: -207 kJ/mol

reactant: C1O[C:2]([CH3:1])([Cl:3])OCS1
product: C1O[C:2](=[CH2:1])OCS1.[ClH:3]
bonds: broken C1-H4, C2-Cl3; formed Cl3-H4
barrier: 160 kJ/mol
reaction energy: 114 kJ/mol

reactant: C[C:1]1(Cl)[O:2][CH2:3][S:4][CH2:5][O:6]1
product: C[C:1](Cl)=[O:2].[CH2:3]=[S:4].[CH2:5]=[O:6]
bonds: broken C1-O6, O2-C3, S4-C5
barrier: 228 kJ/mol
reaction energy: 159 kJ/mol

reactant: C1O[C:2]([CH3:1])([Cl:3])OCS1
product: C1O[CH:2]([CH2:1][Cl:3])OCS1
bonds: broken C1-H4, C2-Cl3; formed C1-Cl3, C2-H4
barrier: 321 kJ/mol
reaction energy: 32 kJ/mol

reactant: FCNC(C#C[CH3:1])=[O:2]
product: FCNC(=C=C=[CH2:1])[OH:2]
bonds: broken C1-H3; formed O2-H3
barrier: 238 kJ/mol
reaction energy: 121 kJ/mol

reactant: CC#CC(=O)[NH:1][CH2:2][F:3]
product: CC#CC(=O)[N:1]=[CH2:2].[FH:3]
bonds: broken N1-H4, C2-F3; formed F3-H4
barrier: 239 kJ/mol
reaction energy: 106 kJ/mol

reactant: C[C:1]#C[C:2](=O)[NH:3][CH2:4]F
product: C[CH:1]=C=[C:2]=O.F[CH:4]=[NH:3]
bonds: broken C2-N3, C4-H5; formed C1-H5
barrier: 274 kJ/mol
reaction energy: 136 kJ/mol

reactant: C[C:1]#C[C:2](=O)[NH:3]CF
product: C[C:1](=C=[C:2]=O)[NH:3]CF
bonds: broken C2-N3; formed C1-N3
barrier: 278 kJ/mol
reaction energy: 21 kJ/mol

reactant: CC#[C:1][C:2](=O)[NH:3]CF
product: CC#[CH:1].O=[C:2]=[N:3]CF
bonds: broken C1-C2, N3-H4; formed C1-H4
barrier: 313 kJ/mol
reaction energy: 84 kJ/mol